Isomers, calculated energies in eV (gas phase, no zero-point energy; best shapes found; machine-learned potential)

| isomer | energy |
|---|---|
| C#C[C@H](/C=C1/S[C@@H]1C)OC | 0.00 |
| C#C[C@H](C#C[C@@H](C)S)OC | 0.60 ± 0.03 |
| COC1(C#CC(C)S)C=C1 | 1.03 ± 0.03 |

---

| isomer | energy |
|---|---|
| SC1CCCCS1 | 0.00 |
| C[C@H]1CCS[C@H]1S | 0.04 ± 0.02 |
| C1CCSCSC1 | 0.28 ± 0.02 |
| C=CCCCSS | 0.71 ± 0.02 |
| C=CCCSCS | 1.00 ± 0.02 |

---

| isomer | energy |
|---|---|
| NBC=C=C=O | 0.00 |
| NC(=O)C1=CB1 | 0.41 ± 0.02 |
| N=C(O)C1=CB1 | 0.87 ± 0.02 |
| NC1=C=CBO1 | 0.96 ± 0.02 |
| NC1=C2BC2O1 | 3.33 ± 0.02 |

---

| isomer | energy |
|---|---|
| C[C@@H](C#C[C@H](C)N)[C@H](O)C=O | 0.00 |
| CC=C=C(O/C=C\O)C(C)N | 0.69 ± 0.03 |
| C[C-](C#C[C@H](C)[NH3+])[C@H](O)C=O | 2.08 ± 0.03 |

---

| isomer | energy |
|---|---|
| C=N/C(=C\N)C(C)F | 0.00 |
| C[C@H](F)[C@]1(C=N)CN1 | 0.40 ± 0.02 |
| C=[NH+][C-](C=N)C(C)F | 0.81 ± 0.03 |
| C[C@H](F)[C@]1([C-]=N)C[NH2+]1 | 3.42 ± 0.03 |

---

| isomer | energy |
|---|---|
| C=C[BH2-]C#[N+]C | 0.00 |
| C/N=C1/BCC1 | 0.33 ± 0.02 |
| B=CC/C=N\C | 1.17 ± 0.02 |

---

| isomer | energy |
|---|---|
| O=C(O)N=C=S | 0.00 |
| O=C(O)C1=NS1 | 2.03 ± 0.02 |
| O=C1S/C1=N/O | 3.39 ± 0.02 |

---

| isomer | energy |
|---|---|
| CC(C)=NOC(O)C=C=S | 0.00 |
| C=C(C)N1OC(O)C=C1S | 0.01 ± 0.03 |
| C=C(C)/[N+]([O-])=C(S)/C=C\O | 0.01 ± 0.03 |
| CC(C)=[N+]([O-])/C(S)=C\C=O | 0.10 ± 0.03 |
| CC1(C)N2OC(O)=CC21S | 0.17 ± 0.03 |

---

| isomer | energy |
|---|---|
| C=C(C)C(C)(C)C=O | 0.00 |
| CC(C)=C(C)CC=O | 0.02 ± 0.01 |
| C=C(C)C(=C)CCO | 0.45 ± 0.01 |
| C=C(C)[C@]1(C)C[C@@H]1O | 0.78 ± 0.01 |

---

| isomer | energy |
|---|---|
| CC1[BH2-][NH2+]PC1=O | 0.00 |
| B/C(C)=C(\O)PN | 0.99 ± 0.02 |
| BC(C)/C(O)=P/N | 1.07 ± 0.02 |
| [BH2-]=C(C)/C([OH2+])=P\N | 3.21 ± 0.02 |